Calculated relative energies of isomers, kJ/mol (electronic energies, gas phase; best shapes found; ±3 kJ/mol)

N[C@@H](O)C[C@]1([SiH3])C=NCC1  0
N[C@@H]1C[C@@]2([SiH3])CCN(C2)O1  117
N=CCC1([SiH3])CCN(O)C1  169

---

CC(=O)C(O)/C=C/C#N  0
N#C/C=C/C(O)CC=O  23
N#C/C=C/C(O)=C\CO  53
N#C/C=C/[C@@H](O)[C@H]1CO1  123